[1,2] shift of a group, calculated reaction energy and barrier (gas phase, electronic energies; closed-shell steps only; machine-learned potential, ±0.03 eV)

reaction energy, barrier in eV
CC1(Br)OPCSC1=O → C=[PH]1OC(C)(Br)C(=O)S1: 0.36, 2.86
CC(N)(N)C#CO → C/C(N)=C(\N)[C]O: 0.13, 2.35
CCCSC(C)(Br)CC → CCC[S+](Br)[C-](C)CC: 0.98, 1.32
CC#C/C(=N\N)PCCl → CC#C[C]N(N)PCCl: 1.55, 2.55
BC(=O)C(O)P → [O+]#C[BH2-]C(O)P: -0.80, 0.58